Calculated start, saddle point and product (electronic energies, gas phase; machine-learned potential, ±0.5 kcal/mol)

[O-]c1cccc(Cc2ccccc2)c1 → Oc1[c-]c(Cc2ccccc2)ccc1 ([1,3] hydrogen shift)

25
reactant, positions in Å
C -1.422 -0.214 3.406
C -0.241 0.465 3.163
C 0.555 0.184 2.047
C 0.126 -0.816 1.168
C -1.055 -1.504 1.399
C -1.907 -1.250 2.533
O -2.981 -1.883 2.739
C 0.929 -1.101 -0.077
C 0.702 -0.120 -1.208
C 1.684 0.071 -2.182
C 1.485 0.943 -3.247
C 0.288 1.645 -3.355
C -0.695 1.467 -2.387
C -0.490 0.596 -1.322
H -2.023 0.017 4.279
H 0.077 1.236 3.859
H 1.475 0.725 1.861
H -1.375 -2.279 0.708
H 1.997 -1.106 0.159
H 0.683 -2.103 -0.440
H 2.620 -0.469 -2.098
H 2.263 1.079 -3.987
H 0.129 2.327 -4.179
H -1.627 2.014 -2.457
H -1.248 0.467 -0.559

25
transition state, 55 kcal/mol above the reactant
C -1.434 -0.223 3.415
C -0.233 0.461 3.155
C 0.542 0.172 2.041
C 0.137 -0.834 1.127
C -1.040 -1.524 1.356
C -1.806 -1.206 2.501
O -2.873 -2.008 2.480
C 0.972 -1.088 -0.102
C 0.750 -0.102 -1.230
C 1.736 0.099 -2.197
C 1.537 0.971 -3.263
C 0.336 1.665 -3.378
C -0.652 1.476 -2.417
C -0.448 0.602 -1.353
H -2.031 0.009 4.288
H 0.096 1.231 3.844
H 1.461 0.724 1.869
H -2.239 -2.361 1.416
H 2.038 -1.080 0.148
H 0.735 -2.088 -0.472
H 2.674 -0.437 -2.111
H 2.317 1.111 -4.000
H 0.176 2.347 -4.202
H -1.588 2.014 -2.493
H -1.212 0.456 -0.601

25
product, 36 kcal/mol relative to the reactant
C -1.449 -0.313 3.315
C -0.270 0.414 3.141
C 0.535 0.157 2.039
C 0.157 -0.831 1.110
C -1.016 -1.591 1.231
C -1.772 -1.278 2.367
O -2.948 -1.988 2.564
C 1.044 -1.036 -0.098
C 0.815 -0.052 -1.227
C 1.798 0.148 -2.200
C 1.594 1.016 -3.267
C 0.393 1.709 -3.380
C -0.593 1.520 -2.416
C -0.385 0.650 -1.351
H -2.093 -0.134 4.168
H 0.013 1.171 3.863
H 1.451 0.724 1.897
H -2.935 -2.572 1.792
H 2.102 -0.987 0.180
H 0.849 -2.040 -0.481
H 2.737 -0.388 -2.114
H 2.372 1.154 -4.008
H 0.229 2.387 -4.207
H -1.531 2.055 -2.493
H -1.150 0.495 -0.601

Changing bonds at start, saddle and product (Å; atoms numbered as listed): C5–H18 1.09, 1.46, 2.23; O7–H18 2.62, 1.29, 0.97


C=C=C1OCOCC1=C → C#CC1=C(C)COCO1 ([1,5] hydrogen shift)

17
reactant, positions in Å
C 0.100 1.202 -2.831
C 0.182 0.881 -1.567
C 0.199 0.563 -0.293
O 1.077 1.203 0.565
C 1.632 0.332 1.527
O 0.662 -0.294 2.303
C -0.113 -1.166 1.491
C -0.712 -0.420 0.331
C -1.954 -0.642 -0.100
H -0.545 2.007 -3.163
H 0.678 0.680 -3.582
H 2.234 0.949 2.184
H 2.246 -0.420 1.015
H 0.531 -1.972 1.121
H -0.887 -1.593 2.123
H -2.584 -1.374 0.386
H -2.359 -0.105 -0.946

17
transition state, 44 kcal/mol above the reactant
C -0.550 1.446 -2.177
C -1.288 1.199 -1.155
C -0.923 0.479 -0.027
O -1.866 -0.192 0.699
C -1.363 -1.401 1.230
O -0.204 -1.204 1.972
C 0.865 -0.800 1.136
C 0.439 0.262 0.151
C 1.395 0.779 -0.760
H -0.453 2.243 -2.894
H 0.513 0.744 -2.017
H -2.124 -1.786 1.897
H -1.171 -2.091 0.399
H 1.283 -1.659 0.596
H 1.631 -0.415 1.805
H 1.471 1.852 -0.884
H 2.351 0.266 -0.802

17
product, -7 kcal/mol relative to the reactant
C -1.487 1.861 -2.313
C -1.133 1.154 -1.401
C -0.732 0.323 -0.313
O -1.790 -0.193 0.392
C -1.393 -1.301 1.170
O -0.328 -0.993 2.008
C 0.840 -0.743 1.241
C 0.545 0.060 0.010
C 1.716 0.563 -0.768
H -1.800 2.480 -3.116
H 1.399 1.068 -1.676
H -2.242 -1.566 1.790
H -1.119 -2.117 0.490
H 1.331 -1.688 0.975
H 1.517 -0.189 1.891
H 2.302 1.264 -0.171
H 2.376 -0.262 -1.043

Changing bonds at start, saddle and product (Å; atoms numbered as listed): C1–H11 1.08, 1.29, 3.06; C9–H11 4.56, 1.53, 1.09